Calculated reactions, lowest barriers found (gas phase, electronic energies; reactants and products apart; closed-shell steps only)

reactant: C/N=C(\CC(=O)O)CC(C)(C)C
product: C=NC1(CC(C)(C)C)CC1(O)O
barrier: 59.1 ± 0.8 kcal/mol
reaction energy: +39.5 ± 0.8 kcal/mol

reactant: C/N=C(\CC(=O)O)CC(C)(C)C
product: C/N=C(\C)CC(C)(C)C.O=C=O
barrier: 74.7 ± 0.9 kcal/mol
reaction energy: -6.9 ± 0.8 kcal/mol

reactant: C/N=C(\CC(=O)O)CC(C)(C)C
product: C/N=C(\C=C=O)CC(C)(C)C.O
barrier: 75.0 ± 0.8 kcal/mol
reaction energy: +29.9 ± 0.8 kcal/mol

reactant: C/N=C(\CC(=O)O)CC(C)(C)C
product: C=C=NC.CC(C)(C)C.O=C=O
barrier: 87.9 ± 0.8 kcal/mol
reaction energy: +22.8 ± 0.8 kcal/mol

* * *

reactant: B/C=C(\C)C=C.N=C(F)CCO
product: B[C@@H](C(=C)C=C)[C@](N)(F)CCO
barrier: 40.8 ± 0.8 kcal/mol
reaction energy: -11.2 ± 0.8 kcal/mol

* * *

reactant: C/N=C(/C)c1ccco1
product: C=N/C(C)=C1\CC=CO1
barrier: 45.4 ± 0.7 kcal/mol
reaction energy: +19.9 ± 0.6 kcal/mol

reactant: C/N=C(/C)c1ccco1
product: C=C(NC)c1ccco1
barrier: 62.8 ± 0.6 kcal/mol
reaction energy: +2.2 ± 0.7 kcal/mol

reactant: C/N=C(/C)c1ccco1
product: C/N=C(/C)C=C=CC=O
barrier: 88.3 ± 0.7 kcal/mol
reaction energy: +28.5 ± 0.6 kcal/mol

reactant: C/N=C(/C)c1ccco1
product: C=C=CC(=O)/C(C)=N\C
barrier: 96.0 ± 0.6 kcal/mol
reaction energy: +29.9 ± 0.6 kcal/mol

* * *

reactant: CC1(C)CNCN=N1
product: CC1(C)CNC=[NH+][N-]1
barrier: 52.7 ± 0.6 kcal/mol
reaction energy: +10.8 ± 0.6 kcal/mol

reactant: CC1(C)CNCN=N1
product: C=N.C=NN=C(C)C
barrier: 54.4 ± 0.6 kcal/mol
reaction energy: +23.9 ± 0.6 kcal/mol

reactant: CC1(C)CNCN=N1
product: C=C(C)CNCN=N
barrier: 59.3 ± 0.6 kcal/mol
reaction energy: +16.1 ± 0.6 kcal/mol

reactant: CC1(C)CNCN=N1
product: C.CC1=NN=CNC1
barrier: 74.3 ± 0.6 kcal/mol
reaction energy: +2.3 ± 0.6 kcal/mol

reactant: CC1(C)CNCN=N1
product: C=NNC(C)(C)C=N
barrier: 90.5 ± 0.7 kcal/mol
reaction energy: +5.4 ± 0.6 kcal/mol

reactant: CC1(C)CNCN=N1
product: C=NC/N=N\C(C)C
barrier: 113.4 ± 0.6 kcal/mol
reaction energy: +22.6 ± 0.6 kcal/mol

* * *

reactant: N#CSC1=CC1.NNN=O
product: N=C(SC1=CC1)/[N+]([O-])=N/N
barrier: 26.4 ± 0.7 kcal/mol
reaction energy: -15.5 ± 0.7 kcal/mol

reactant: N#CSC1=CC1.NNN=O
product: N=C(NNN=O)SC1=CC1
barrier: 61.5 ± 0.7 kcal/mol
reaction energy: -15.0 ± 0.7 kcal/mol

* * *

reactant: CC(C)(F)CF.CC(ON)ON
product: CC(ON)ONCC(C)(C)F.F
barrier: 70.5 ± 0.9 kcal/mol
reaction energy: -9.3 ± 0.8 kcal/mol

* * *

reactant: ClC[C@@]12CO[C@@H]1C2
product: C=C(CCl)CC=O
barrier: 31.8 ± 2.1 kcal/mol
reaction energy: -33.3 ± 0.5 kcal/mol

reactant: ClC[C@@]12CO[C@@H]1C2
product: O=CC1(CCl)CC1
barrier: 67.1 ± 2.1 kcal/mol
reaction energy: -29.7 ± 0.5 kcal/mol

reactant: ClC[C@@]12CO[C@@H]1C2
product: OCC1(CCl)C=C1
barrier: 67.4 ± 2.1 kcal/mol
reaction energy: +9.6 ± 0.5 kcal/mol

reactant: ClC[C@@]12CO[C@@H]1C2
product: ClC1OCC12CC2
barrier: 69.3 ± 0.5 kcal/mol
reaction energy: -7.1 ± 0.5 kcal/mol

* * *

reactant: CC(C)/C=N/CBr
product: C=NC(Br)C(C)C
barrier: 34.4 ± 0.5 kcal/mol
reaction energy: +3.1 ± 0.5 kcal/mol

reactant: CC(C)/C=N/CBr
product: Br.C=NC=C(C)C
barrier: 49.5 ± 0.5 kcal/mol
reaction energy: +19.7 ± 0.5 kcal/mol

reactant: CC(C)/C=N/CBr
product: CC(C)=CNCBr
barrier: 73.9 ± 0.5 kcal/mol
reaction energy: +1.0 ± 0.5 kcal/mol

reactant: CC(C)/C=N/CBr
product: CC(C)C/N=C/Br
barrier: 80.0 ± 0.5 kcal/mol
reaction energy: +3.4 ± 0.5 kcal/mol